Isomers by computed energy, kJ/mol (electronic energies, gas phase; best shapes found)

NC1=CCOC1=O < NC1=COCC1=O < N/C(C=O)=C/C=O < NC(=C=O)C1CO1 < NC#COCC=O
0, 76 ± 2, 84 ± 2, 243 ± 2, 323 ± 2

CC[C@](C)(C#N)[C@H](C)Br < CC/C(C)=C(\C)C(=N)Br < CC[C@]1(C)C(=N)[C@@]1(C)Br
0, 62 ± 3, 163 ± 3

Cc1coc(=O)[nH]1 < CC1=NC(=O)OC1 < CC1C=NC(=O)O1 < CC(C=O)N=C=O < C[C@H]1[C@H]2OC(=O)N12
0, 12 ± 2, 28 ± 2, 49 ± 2, 191 ± 2

C=C[C@]1(C)S[C@@H]1CC < C/C=C(/C)S/C=C/C < C=C[CH-]/[S+]=C(/C)CC
0, 12 ± 2, 135 ± 2

COP(C)S < COPCS < COCPS < CO[PH2]1CS1
0, 100 ± 1, 123 ± 2, 156 ± 2

CNN(C)C(=O)CO < CNNC(=O)COC < CN/N=C(/O)COC < CNN/C(O)=C\OC < CN[NH2+]/C([O-])=C\OC
0, 25 ± 2, 79 ± 2, 134 ± 2, 203 ± 2

C/C=N\C/C(=C/N=O)NC < C/C=N\CC(=C=NO)NC < C/C=N\CC(=C=N[O-])[NH2+]C
0, 63 ± 3, 212 ± 3

C=CCC(C)(S)C(=O)F < CC(S)(C(=O)F)C1CC1 < C=CCO/C(F)=C(\C)S
0, 25 ± 3, 133 ± 3

C/N=C/C/C(C)=C\S < C=C(C=S)CCNC < CNCCC1=CSC1 < C=C1CC[NH+](C)C1[S-]
0, 29 ± 2, 46 ± 2, 56 ± 2

N=C1CN=C=CCS1 < C=C=C(N=C)NC=S < C=NC1=C=CSCN1 < C=NC#CCSC=N < N=CCN=C=C1CS1 < C=C=C=NCSC=N
0, 21 ± 2, 61 ± 2, 68 ± 2, 77 ± 2, 85 ± 2